Easiest reactions found, calculated (gas phase, no zero-point energy; reactants and products apart; closed-shell steps only)

From CC(C)(N)OP.CSC(=S)S
1. CSC([S-])(S)[NH2+]C(C)(C)OP; ΔE 20 ± 1 kcal/mol, activation energy 22 ± 1 kcal/mol
2. CSC(S)(S)CC(C)(N)OP; ΔE -1 ± 1 kcal/mol, activation energy 80 ± 1 kcal/mol

* * *

From COBC(C)(C)O
1. BOC.C=C(C)O; ΔE 27 ± 1 kcal/mol, activation energy 51 ± 1 kcal/mol
2. COC(C)(C)BO; ΔE -1 ± 1 kcal/mol, activation energy 74 ± 1 kcal/mol
3. C.CC(C)(O)B=O; ΔE -10 ± 1 kcal/mol, activation energy 82 ± 1 kcal/mol
4. C.COBC(C)=O; ΔE 12 ± 1 kcal/mol, activation energy 91 ± 1 kcal/mol
5. BOC.CC(C)=O; ΔE 16 ± 1 kcal/mol, activation energy 122 ± 1 kcal/mol

* * *

From CC(O)COC1=NOCCO1
1. C[C@H]1CO[C@@]2(NOCCO2)O1; ΔE -4 ± 1 kcal/mol, activation energy 44 ± 1 kcal/mol
2. C=C(C)O.O=C1NOCCO1; ΔE 3 ± 1 kcal/mol, activation energy 49 ± 1 kcal/mol
3. C=C.CC(O)COC(=O)N=O; ΔE 31 ± 2 kcal/mol, activation energy 59 ± 1 kcal/mol
4. CC(O)COC(=N)OCC=O; ΔE -31 ± 1 kcal/mol, activation energy 59 ± 2 kcal/mol
5. C=CCOC1=NOCCO1.O; ΔE 18 ± 1 kcal/mol, activation energy 75 ± 1 kcal/mol
6. C[C@H](O)COC1=N[C@@H](O)CO1; ΔE -44 ± 1 kcal/mol, activation energy 87 ± 1 kcal/mol
7. C=CO[C@H](N=O)OC[C@H](C)O; ΔE 34 ± 1 kcal/mol, activation energy 92 ± 1 kcal/mol

* * *

From C[C@H](F)[C@H](Br)[C@@H]1O[C@H]1C
1. Br.C/C(F)=C/[C@@H]1O[C@H]1C; ΔE 18 ± 1 kcal/mol, activation energy 57 ± 1 kcal/mol
2. CCC(=O)[C@@H](Br)[C@H](C)F; ΔE -23 ± 1 kcal/mol, activation energy 61 ± 2 kcal/mol
3. C=C[C@H](Br)[C@@H]1O[C@H]1C.F; ΔE 16 ± 1 kcal/mol, activation energy 62 ± 1 kcal/mol
4. C/C=C(\Br)[C@@H]1O[C@H]1C.F; ΔE 13 ± 1 kcal/mol, activation energy 63 ± 1 kcal/mol
5. C=C[C@@H](O)[C@@H](Br)[C@H](C)F; ΔE -8 ± 1 kcal/mol, activation energy 64 ± 1 kcal/mol
6. C[C@H](O)/C=C(\Br)[C@H](C)F; ΔE -9 ± 1 kcal/mol, activation energy 65 ± 1 kcal/mol

* * *

From CO/C(C)=C/N(O)C(C)C
1. COC(C)/C=[N+](\[O-])C(C)C; ΔE -4 ± 1 kcal/mol, activation energy 37 ± 1 kcal/mol
2. COC(C)(O)/C=N/C(C)C; ΔE -45 ± 1 kcal/mol, activation energy 37 ± 1 kcal/mol
3. C=CC.COC(C)/C=N/O; ΔE 13 ± 1 kcal/mol, activation energy 59 ± 1 kcal/mol
4. COC(C)=C=NC(C)C.O; ΔE -12 ± 1 kcal/mol, activation energy 68 ± 1 kcal/mol
5. C=CC.CO/C(C)=C/NO; ΔE 24 ± 1 kcal/mol, activation energy 77 ± 1 kcal/mol
6. CCC.CO/C(C)=C/N=O; ΔE 15 ± 1 kcal/mol, activation energy 104 ± 1 kcal/mol

* * *

From C=C(F)C(N)O
1. C=C(F)C=O.N; ΔE 11 ± 1 kcal/mol, activation energy 40 ± 1 kcal/mol
2. C=C(F)C=N.O; ΔE 11 ± 1 kcal/mol, activation energy 54 ± 1 kcal/mol
3. N[C@H]1C[C@@]1(O)F; ΔE 10 ± 1 kcal/mol, activation energy 64 ± 1 kcal/mol
4. C[C@]1(F)O[C@H]1N; ΔE 1 ± 1 kcal/mol, activation energy 68 ± 1 kcal/mol
5. C=CF.NC=O; ΔE 2 ± 1 kcal/mol, activation energy 71 ± 1 kcal/mol
6. C[C@]1(F)N[C@@H]1O; ΔE 9 ± 1 kcal/mol, activation energy 76 ± 1 kcal/mol